Loss of methylamine, calculated (gas phase, no zero-point energy; closed-shell steps only; ±2 kJ/mol)

barrier in kJ/mol
C/C=C/C(C)(O)CN>>C/C=C/C(C)=O.CN  374
CC(=C=CS)CN>>CC#CC=S.CN  339
CNC(C)CP>>C/C=C\P.CN  258
C=CC(O)(C#CS)NC>>C=CC(=O)C#CS.CN  153
NC[C@]1(S)C=CC[C@H]1[SiH3]>>CN.[SiH3]C1CC=CC1=S  305
CN(CN)CNC(S)CN>>C=NCNC(S)CN.CN  339
CNC(C)C(C)C>>C=CC(C)C.CN  287
CCOC(O)(CN)NC>>CCOC(=O)CN.CN  141
CNC(C)C(C)C>>CC=C(C)C.CN  313